Reactions found by calculation (electronic energies, gas phase; relative to separate molecules; products apart, ions in contact; machine-learned potential)

CCC[C:1](=O)[F:2].C[NH2:3] → CCC[C:1](=O)[NH:3]C.[FH:2] (exchange): broken C1–F2, N3–H4; formed C1–N3, F2–H4; barrier 79 ± 2 kJ/mol, energy change -46 ± 2 kJ/mol

CCC[C:1](F)=[O:2].C[NH2:3] → CCC[C:1](F)([OH:2])[NH:3]C (addition): broken N3–H4; formed C1–N3, O2–H4; barrier 123 ± 2 kJ/mol, energy change -27 ± 2 kJ/mol

CC[CH2:1][C:2](=O)F.C[NH2:3] → CC[CH3:1].C[NH:3][C:2](=O)F (exchange): broken C1–C2, N3–H4; formed C1–H4, C2–N3; barrier 304 ± 2 kJ/mol, energy change -42 ± 2 kJ/mol

FC[C:1](F)=[O:2].[O-][N+](=[CH2:3])[CH3:4] → [O-][N+]([CH2:3][C:1](F)(CF)[OH:2])=[CH2:4] (addition): broken C4–H5; formed C1–C3, O2–H5; barrier 100 ± 3 kJ/mol, energy change -54 ± 3 kJ/mol

C[N+](=[CH2:3])[O-:4].O=[C:2](F)[CH2:1]F → CN([CH2:3][CH2:1]F)[O:4][C:2](=O)F (two become one): broken C1–C2; formed C1–C3, C2–O4; barrier 251 ± 3 kJ/mol, energy change -108 ± 3 kJ/mol

C[N+](=[CH2:3])[O-:4].O=C(F)[CH2:1][F:2] → CN([CH2:3][F:2])[O:4][CH2:1]C(=O)F (two become one): broken C1–F2; formed C1–O4, F2–C3; barrier 276 ± 3 kJ/mol, energy change -68 ± 3 kJ/mol

C=[N+:3]([O-])[CH3:4].O=C(F)[CH2:1][F:2] → C=[N+:3]=O.[F:2][CH3:4].[O-]C(F)=[CH2:1] (loss of fluoromethane): broken C1–F2, N3–C4; formed F2–C4; barrier 391 ± 9 kJ/mol, energy change 222 ± 9 kJ/mol